Calculated reactions, lowest barriers found (gas phase, no zero-point energy; products apart; machine-learned potential, ±0.6 kcal/mol)

N=CO[SiH]=[PH]1C=N1
* N=CO[SiH-]N1C=[PH+]1, ΔE = -7.6 kcal/mol   Ea = 6.5 kcal/mol
* C#N.N=CO[Si]#[PH2], ΔE = -26.4 kcal/mol   Ea = 12.4 kcal/mol
* N=C[O+]=[PH]=CN=[SiH-], ΔE = -20.5 kcal/mol   Ea = 37.2 kcal/mol
* C#N.O[SiH]=[PH]1C=N1, ΔE = 10.3 kcal/mol   Ea = 62.8 kcal/mol

O=C(F)B1CCCN1
* FB1CCCN1.[C-]#[O+], ΔE = -23.0 kcal/mol   Ea = 18.0 kcal/mol
* O=C(F)[BH-]1CCC=[NH+]1, ΔE = 20.1 kcal/mol   Ea = 64.2 kcal/mol
* OC1(F)B2CCCN21, ΔE = 71.5 kcal/mol   Ea = 76.5 kcal/mol
* CCCN=BC(=O)F, ΔE = 30.3 kcal/mol   Ea = 91.5 kcal/mol
* C=CCB(N)C(=O)F, ΔE = 7.9 kcal/mol   Ea = 95.1 kcal/mol

B[SiH](CC=N)/C(=C/Br)OCC
* B[Si@H]1C=CN[C@]1(CBr)OCC, ΔE = -12.8 kcal/mol   Ea = 54.9 kcal/mol
* B[SiH](CC=N)/C(O)=C/Br.C=C, ΔE = 14.7 kcal/mol   Ea = 60.9 kcal/mol
* [BH2-]=[Si](CC=N)/C(=C/Br)[OH+]CC, ΔE = 49.6 kcal/mol   Ea = 63.7 kcal/mol